Computed reactant, transition state and product (gas phase, no zero-point energy; ±0.5 kcal/mol)

CC=N.[Cl-] → CC#N.[Cl-].[H][H] (loss of hydrogen)

9
reactant, positions in Å
C 0.04 0.09 0.09
N 0.46 -0.10 1.28
C -0.16 -1.05 -0.86
H -0.18 1.10 -0.26
H 0.50 0.83 1.72
H 0.11 -1.98 -0.39
H -1.21 -1.09 -1.18
H 0.44 -0.91 -1.76
Cl 0.18 3.17 1.59

9
transition state, 62 kcal/mol above the reactant
C 0.16 -0.18 0.48
N 0.55 -0.20 1.64
C -0.01 -1.31 -0.53
H -0.18 0.81 -0.11
H -0.10 2.21 0.39
H 0.28 -2.26 -0.08
H -1.05 -1.36 -0.87
H 0.61 -1.12 -1.42
Cl -0.08 3.48 0.74

9
product, +18 kcal/mol relative to the reactant
C 0.66 -1.69 1.40
N 1.02 -2.19 2.38
C 0.21 -1.04 0.17
H -0.23 1.82 -0.01
H -0.49 2.15 -0.63
H 0.07 -1.78 -0.62
H -0.74 -0.54 0.33
H 0.94 -0.32 -0.17
Cl -1.26 3.65 -2.61

Changing bonds at start, saddle and product (Å; atoms numbered as listed): C1–H4 1.09, 1.19, 3.89; N2–H5 1.03, 2.80, 5.49; H4–H5 2.11, 1.49, 0.75


C=C(C)SC(CC)/C(F)=N/N → CC/C=C(\F)N(N)CC(C)=S ([3,3] sigmatropic shift)

24
reactant, positions in Å
C 0.07 -2.98 -0.84
C -0.57 -2.03 -0.14
C -0.95 -2.19 1.30
S -1.10 -0.59 -1.01
C -0.57 0.73 0.13
C -1.11 2.08 -0.38
C -0.71 2.48 -1.79
C 0.90 0.70 0.35
F 1.67 0.89 -0.74
N 1.43 0.47 1.47
N 2.81 0.52 1.55
H 0.30 -3.93 -0.38
H 0.35 -2.83 -1.87
H -0.45 -1.45 1.92
H -0.67 -3.18 1.66
H -2.03 -2.06 1.42
H -1.01 0.54 1.11
H -2.20 2.03 -0.31
H -0.78 2.84 0.33
H -1.03 1.74 -2.52
H 0.37 2.59 -1.88
H -1.17 3.43 -2.05
H 3.10 -0.09 2.30
H 3.26 0.27 0.68

24
transition state, 39 kcal/mol above the reactant
C 0.55 -1.99 0.05
C -0.84 -1.81 0.16
C -1.53 -2.25 1.42
S -1.51 -0.66 -0.84
C -0.33 1.13 0.31
C -0.86 2.36 -0.38
C -0.54 2.52 -1.86
C 0.93 0.60 0.17
F 1.73 1.04 -0.83
N 1.34 -0.48 0.85
N 2.73 -0.68 0.74
H 1.02 -2.73 0.69
H 0.99 -1.88 -0.93
H -1.24 -1.58 2.24
H -1.23 -3.26 1.70
H -2.61 -2.21 1.32
H -0.81 0.86 1.24
H -1.95 2.35 -0.25
H -0.50 3.23 0.17
H -0.82 1.64 -2.42
H 0.52 2.70 -2.02
H -1.09 3.37 -2.26
H 2.95 -1.52 1.25
H 3.03 -0.77 -0.22

24
product, +19 kcal/mol relative to the reactant
C 0.57 -1.95 -0.30
C -0.94 -1.97 -0.34
C -1.62 -2.14 0.98
S -1.74 -1.85 -1.75
C -0.10 1.25 0.65
C -0.59 2.59 0.18
C -0.33 2.94 -1.28
C 0.73 0.40 0.06
F 1.31 0.66 -1.13
N 1.07 -0.86 0.57
N 2.48 -0.93 0.75
H 0.91 -2.88 0.15
H 0.97 -1.87 -1.31
H -1.22 -1.42 1.70
H -1.38 -3.13 1.37
H -2.69 -2.04 0.89
H -0.46 0.92 1.62
H -1.66 2.62 0.37
H -0.16 3.36 0.83
H -0.73 2.18 -1.95
H 0.73 3.05 -1.49
H -0.82 3.89 -1.52
H 2.67 -1.68 1.40
H 2.94 -1.16 -0.13

Changing bonds at start, saddle and product (Å; atoms numbered as listed): S4–C5 1.83, 2.43, 4.25; C1–N10 4.37, 1.89, 1.47